[1,2] shift of a group, calculated reaction energy (electronic energies, gas phase; closed-shell steps only; machine-learned potential)

reaction energy in kJ/mol
C[C@@H]1C[C@H](CF)C(ON)=N1 → C[C@@H]1C[C@H](CF)C([NH2+][O-])=N1: +100 ± 3
O=[N+]([O-])[C@@H]1C=CCC[C@H]1S → O=NO[C@@H]1C=CCC[C@H]1S: +7 ± 3
C/C=C(/C)N(O)POC → C/C=C(/C)N=[PH](O)OC: -245 ± 3
C[B-]1(C=O)N[O+]1[SiH2]CO → C[B-]1(C=O)O[NH+]1[SiH2]CO: -27 ± 3
NO[C@@H]1CO[C@H](CO)O1 → [O-][NH2+][C@@H]1CO[C@H](CO)O1: +64 ± 3
CO[C@@H]1[C@H](C)[C@]1(Br)N(N)P → CO[C@@H]1[C@H](C)[C@]1(Br)N=[PH2]N: -107 ± 3
CC(C)N1CCCSO1 → CC(C)N1CCCS1=O: -143 ± 3
O=[N+]([O-])[C@@H]1C=CCC[C@H]1[N+](=O)[O-] → O=NO[C@@H]1C=CCC[C@H]1[N+](=O)[O-]: +4 ± 4
ClC1=CN1 → ClC1[C]N1: -27 ± 1
CSC1C(=O)OC([O-])=C1C(C)C → CSC1(C(C)C)C=C([O-])OC1=O: +4 ± 4
C[Si](C)(C)[C@@H]1C=CCC[C@H]1[N+](=O)[O-] → C[Si](C)(C)[C@@H]1C=CCC[C@H]1ON=O: +11 ± 4
CC/C=C/PON → CC/C=C/P[NH2+][O-]: +115 ± 2